Loss of acetylene, calculated (gas phase, electronic energies; products apart; closed-shell steps only; ±3 kJ/mol)

reaction energy in kJ/mol
C#CC(C)(O)C1CC1>>C#C.CC(=O)C1CC1  +35
C=CS/C(C)=C1\CC1N>>C#C.CC(=S)[C@H]1C[C@@H]1N  +82
C#C[C@](C)(CC)C[C@H](C)N>>C#C.C=C(CC)CC(C)N  +104
C=CC(C#N)/N=C(/C)[SiH3]>>C#C.CC([SiH3])/N=C\C#N  +156